Lowest calculated barriers found (electronic energies, gas phase; relative to the pair in contact; products in contact; ±0.6 kcal/mol)

C=C[O-].CN(C)C1CS1
- C=COCC([S-])N(C)C: activation energy 14.1 kcal/mol   ΔE -9.6 kcal/mol
- C=C([S-])N(C)C.C=CO: activation energy 39.0 kcal/mol   ΔE -16.8 kcal/mol

CC(C)(C)C1CS1.C[S-]
- CSCC([S-])C(C)(C)C: activation energy 7.7 kcal/mol   ΔE -13.7 kcal/mol
- CSC(C[S-])C(C)(C)C: activation energy 14.4 kcal/mol   ΔE -11.4 kcal/mol
- C=CC(C)(C)C.CS[S-]: activation energy 21.2 kcal/mol   ΔE -6.3 kcal/mol

CC#[O+].FC1CS1
- C1=[S+]C1.CC(=O)F: activation energy 15.7 kcal/mol   ΔE 3.0 kcal/mol  (halogen transfer)

CC(C)C1CS1.C[O-]
- COCC([S-])C(C)C: activation energy 3.7 kcal/mol   ΔE -27.2 kcal/mol
- CC(C)=CC[S-].CO: activation energy 8.2 kcal/mol   ΔE -19.5 kcal/mol
- CC(C)C1[CH-]S1.CO: activation energy 9.3 kcal/mol   ΔE 8.2 kcal/mol  (hydrogen transfer between molecules)
- COC(C[S-])C(C)C: activation energy 9.9 kcal/mol   ΔE -29.3 kcal/mol
- C=CC(C)C.CO[S-]: activation energy 14.9 kcal/mol   ΔE 2.3 kcal/mol

O=[N+]([O-])c1ccc(C2CS2)cc1.[F-]
- F.[O-][N+]([O-])=C1C=CC(=C2CS2)C=C1: activation energy 6.0 kcal/mol   ΔE 4.6 kcal/mol  (hydrogen transfer between molecules)
- [O-][N+]([O-])=C1C=CC([C@@H]2CS2)=C[C@H]1F: activation energy 17.2 kcal/mol   ΔE 11.1 kcal/mol  (addition)
- C=[S+]C(F)c1ccc(N([O-])[O-])cc1: activation energy 45.8 kcal/mol   ΔE 27.9 kcal/mol

C1CC(C2CS2)C1.[F-]
- FCC([S-])C1CCC1: activation energy 6.3 kcal/mol   ΔE -14.9 kcal/mol
- FC(C[S-])C1CCC1: activation energy 8.1 kcal/mol   ΔE -15.2 kcal/mol
- C=CC1CCC1.F[S-]: activation energy 23.4 kcal/mol   ΔE 20.7 kcal/mol
- C=C([S-])C1CCC1.F: activation energy 30.7 kcal/mol   ΔE -26.2 kcal/mol
- [CH2-]SC(F)C1CCC1: activation energy 49.3 kcal/mol   ΔE 30.5 kcal/mol
- FCCC/C=C\C[S-]: activation energy 58.1 kcal/mol   ΔE -15.4 kcal/mol
- FCCC/C=C/C[S-]: activation energy 62.3 kcal/mol   ΔE -14.2 kcal/mol